Calculated reactions, lowest barriers found (gas phase, electronic energies; relative to separate molecules; machine-learned potential, ±0.6 kcal/mol)

reaction, barrier, reaction energy (kcal/mol)
C=Cc1ccncc1.F>>CC(F)c1ccncc1  48.2  -13.4
C=Cc1ccncc1.F>>FCCc1ccncc1  50.2  -10.9
C=Cc1ccncc1.F>>C=CC1(F)C=CN=CC1  60.6  21.4
C=Cc1ccncc1.F>>C/C=C1/C=CN=CC1F  62.1  18.8
C=Cc1ccncc1.F>>FC/C=C1/C=CN=CC1  62.3  19.8
C=Cc1ccncc1.F>>C=CC1=CC=NCC1F  66.0  17.7